Calculated reactions, lowest barriers found (gas phase, no zero-point energy; reactants and products apart; closed-shell steps only)

reactant: C=NC(=N)C(=C)NC
product: C=NC(=[NH2+])C(=C)[N-]C
barrier: 31.5 ± 0.6 kcal/mol
reaction energy: 30.4 ± 0.6 kcal/mol

reactant: C=NC(=N)C(=C)NC
product: C=NC(=N)/C(C)=N\C
barrier: 69.7 ± 0.6 kcal/mol
reaction energy: 2.4 ± 0.6 kcal/mol

reactant: C/N=C(/C)NS.C=C=C1NC1O
product: C=C(C1=N[C@H]1O)[C@](C)(NC)NS
barrier: 14.5 ± 0.8 kcal/mol
reaction energy: -32.9 ± 0.8 kcal/mol

reactant: C/N=C(/C)NS.C=C=C1NC1O
product: C=N[C@](C)(NS)C(=C)[C@H]1N[C@H]1O
barrier: 42.0 ± 0.9 kcal/mol
reaction energy: -37.3 ± 0.8 kcal/mol

reactant: CC1=C[C@H](C)[C@@H](C)[C@H](C)O1
product: C/C=C/C.C/C=C/C(C)=O
barrier: 53.5 ± 0.4 kcal/mol
reaction energy: 27.0 ± 0.4 kcal/mol

reactant: CC1=C[C@H](C)[C@@H](C)[C@H](C)O1
product: C=C[C@H](C)[C@@H](C)CC(C)=O
barrier: 55.5 ± 0.4 kcal/mol
reaction energy: 8.1 ± 0.4 kcal/mol

reactant: CC1=C[C@H](C)[C@@H](C)[C@H](C)O1
product: C=C[C@H](C)[C@@H](C)/C=C(/C)O
barrier: 69.3 ± 0.4 kcal/mol
reaction energy: 17.9 ± 0.4 kcal/mol

reactant: CC1=C[C@H](C)[C@@H](C)[C@H](C)O1
product: C=C=C[C@H](C)[C@@H](C)[C@H](C)O
barrier: 83.6 ± 0.4 kcal/mol
reaction energy: 35.0 ± 0.4 kcal/mol

reactant: CC1=C[C@H](C)[C@@H](C)[C@H](C)O1
product: C[C@@H]1[C@@H](C)[C@@H]2C[C@H]1[C@H](C)O2
barrier: 117.0 ± 0.4 kcal/mol
reaction energy: -0.2 ± 0.4 kcal/mol

reactant: C=C(S)C(=N)C(C)C=N
product: C=C([S-])C(=[NH2+])C(C)C=N
barrier: 14.2 ± 0.6 kcal/mol
reaction energy: 5.5 ± 0.6 kcal/mol

reactant: C=C(S)C(=N)C(C)C=N
product: C=C1S[C@H](N)[C@@H](C)C1=N
barrier: 38.0 ± 0.6 kcal/mol
reaction energy: -17.6 ± 0.6 kcal/mol

reactant: C=C(S)C(=N)C(C)C=N
product: CC(=S)C(=N)C(C)C=N
barrier: 58.4 ± 0.6 kcal/mol
reaction energy: -3.3 ± 0.6 kcal/mol

reactant: C=C(S)C(=N)C(C)C=N
product: C[C@]1(S)C[C@@H](C=N)C1=N
barrier: 64.5 ± 2.1 kcal/mol
reaction energy: 2.4 ± 0.6 kcal/mol

reactant: C=C(S)C(=N)C(C)C=N
product: C=C(S)/C(N)=C/C.[C-]#[NH+]
barrier: 69.9 ± 0.6 kcal/mol
reaction energy: 26.1 ± 0.6 kcal/mol

reactant: C=C(S)C(=N)C(C)C=N
product: C[C@H]1C=NC[C@H](S)C1=N
barrier: 84.2 ± 0.6 kcal/mol
reaction energy: -13.1 ± 0.6 kcal/mol

reactant: C=C=C(Br)C(C)(N)S
product: C=C=C(Br)C(C)([NH3+])[S-]
barrier: 30.6 ± 0.6 kcal/mol
reaction energy: 19.2 ± 0.6 kcal/mol

reactant: C=C=C(Br)C(C)(N)S
product: CC#CBr.CC(N)=S
barrier: 43.1 ± 0.6 kcal/mol
reaction energy: 9.2 ± 0.6 kcal/mol

reactant: C=C=C(Br)C(C)(N)S
product: C=C=CBr.CC(N)=S
barrier: 59.2 ± 0.6 kcal/mol
reaction energy: 6.4 ± 0.6 kcal/mol

reactant: C=C=C(Br)C(C)(N)S
product: CC1=C(Br)C(C)(N)S1
barrier: 62.9 ± 0.6 kcal/mol
reaction energy: -22.6 ± 0.6 kcal/mol

reactant: C=C=C(Br)C(C)(N)S
product: C=C(N)S.CC#CBr
barrier: 63.2 ± 0.6 kcal/mol
reaction energy: 26.0 ± 0.6 kcal/mol

reactant: C=C=C(Br)C(C)(N)S
product: C.C=C=C(Br)C(N)=S
barrier: 79.1 ± 0.6 kcal/mol
reaction energy: 3.1 ± 0.6 kcal/mol

reactant: C/C=C/C1CN=C(C)N1
product: CC(=N)N1CC=CC1C
barrier: 59.4 ± 0.6 kcal/mol
reaction energy: 1.9 ± 0.6 kcal/mol

reactant: C/C=C/C1CN=C(C)N1
product: C=N[C@]1(C)NC=C[C@@H]1C
barrier: 66.8 ± 0.7 kcal/mol
reaction energy: 14.3 ± 0.7 kcal/mol

reactant: C/C=C/C1CN=C(C)N1
product: C=C1N[C@H]2CN1[C@H]2CC
barrier: 70.8 ± 0.7 kcal/mol
reaction energy: 39.7 ± 0.6 kcal/mol

reactant: C/C=C/C1CN=C(C)N1
product: C/C=C/C1CN1C(C)=N
barrier: 71.1 ± 2.1 kcal/mol
reaction energy: 27.2 ± 0.6 kcal/mol

reactant: C/C=C/C1CN=C(C)N1
product: C[C@H]1C[C@H]2C=N[C@]1(C)N2
barrier: 71.9 ± 0.7 kcal/mol
reaction energy: -0.7 ± 0.6 kcal/mol

reactant: C=C(CO)C(=O)C(C)(C)C
product: C=C1COC1(O)C(C)(C)C
barrier: 52.0 ± 0.4 kcal/mol
reaction energy: 12.8 ± 0.4 kcal/mol

reactant: C=C(CO)C(=O)C(C)(C)C
product: CC(C)(C)C1(O)C/C1=C\O
barrier: 68.4 ± 2.1 kcal/mol
reaction energy: 26.9 ± 0.4 kcal/mol

reactant: C=C(CO)C(=O)C(C)(C)C
product: CC(C)(C)C(=O)C1(C)CO1
barrier: 70.9 ± 0.4 kcal/mol
reaction energy: 8.3 ± 0.4 kcal/mol

reactant: C=C(CO)C(=O)C(C)(C)C
product: C=C(C)C.C=C(C=O)CO
barrier: 83.1 ± 0.5 kcal/mol
reaction energy: 23.9 ± 0.4 kcal/mol

reactant: C=C(CO)C(=O)C(C)(C)C
product: C=C1COC1=O.CC(C)C
barrier: 84.1 ± 0.4 kcal/mol
reaction energy: 14.5 ± 0.4 kcal/mol

reactant: C=C(CO)C(=O)C(C)(C)C
product: C=CC(=O)C(C)(C)C.C=O
barrier: 93.8 ± 0.5 kcal/mol
reaction energy: 19.1 ± 0.4 kcal/mol

reactant: FCOC([SiH3])=C=CCl
product: O=CF.[SiH3]C#CCCl
barrier: 44.8 ± 0.6 kcal/mol
reaction energy: -11.2 ± 0.6 kcal/mol

reactant: FCOC([SiH3])=C=CCl
product: C#CC(=O)[SiH3].FCCl
barrier: 65.3 ± 0.6 kcal/mol
reaction energy: 18.8 ± 0.6 kcal/mol

reactant: FCOC([SiH3])=C=CCl
product: O=C([SiH3])/C(=C\Cl)CF
barrier: 68.7 ± 0.6 kcal/mol
reaction energy: -22.6 ± 0.6 kcal/mol

reactant: FCOC([SiH3])=C=CCl
product: O=C([SiH3])/C(=C/Cl)CF
barrier: 69.6 ± 0.6 kcal/mol
reaction energy: -22.3 ± 0.6 kcal/mol

reactant: OC#CNO
product: [O-][NH+]=C=CO
barrier: 41.3 ± 0.4 kcal/mol
reaction energy: -4.8 ± 0.4 kcal/mol

reactant: OC#CNO
product: N=C=C(O)O
barrier: 43.1 ± 0.5 kcal/mol
reaction energy: -52.3 ± 0.3 kcal/mol

reactant: OC#CNO
product: N=C=C=O.O
barrier: 53.0 ± 0.3 kcal/mol
reaction energy: -36.4 ± 0.4 kcal/mol

reactant: OC#CNO
product: [O-]C=C=[NH+]O
barrier: 55.5 ± 0.3 kcal/mol
reaction energy: -12.7 ± 0.4 kcal/mol

reactant: OC#CNO
product: O[C]/C=N\O
barrier: 61.2 ± 0.5 kcal/mol
reaction energy: 5.3 ± 0.4 kcal/mol

reactant: C[SiH2]CC(S)N=O
product: C[SiH2]CC([S-])[NH+]=O
barrier: 24.9 ± 0.5 kcal/mol
reaction energy: 14.1 ± 0.5 kcal/mol

reactant: C[SiH2]CC(S)N=O
product: C[SiH2]CC1SN1O
barrier: 41.3 ± 0.5 kcal/mol
reaction energy: 3.6 ± 0.5 kcal/mol

reactant: C[SiH2]CC(S)N=O
product: C[Si@H]1C[C@H](N=O)S1.[H][H]
barrier: 56.8 ± 0.5 kcal/mol
reaction energy: 5.8 ± 0.5 kcal/mol

reactant: C[SiH2]CC(S)N=O
product: C[SiH2]C/C(S)=N\O
barrier: 63.7 ± 0.5 kcal/mol
reaction energy: -20.1 ± 0.5 kcal/mol

reactant: O[C@H]1CO[C@@H](COCS)C1
product: C=S.OC[C@H]1C[C@@H](O)CO1
barrier: 40.6 ± 0.7 kcal/mol
reaction energy: 18.5 ± 0.7 kcal/mol

reactant: O[C@H]1CO[C@@H](COCS)C1
product: OCC(O)C/C=C/OCS
barrier: 70.2 ± 0.7 kcal/mol
reaction energy: 8.1 ± 0.7 kcal/mol

reactant: O[C@H]1CO[C@@H](COCS)C1
product: O.SCOCC1C=CCO1
barrier: 73.8 ± 0.7 kcal/mol
reaction energy: 13.3 ± 0.7 kcal/mol

reactant: O[C@H]1CO[C@@H](COCS)C1
product: O.SCOCC1CC=CO1
barrier: 77.4 ± 0.7 kcal/mol
reaction energy: 9.8 ± 0.7 kcal/mol

reactant: O[C@H]1CO[C@@H](COCS)C1
product: OCC(O)/C=C/COCS
barrier: 86.0 ± 0.7 kcal/mol
reaction energy: 10.4 ± 0.7 kcal/mol

reactant: O[C@H]1CO[C@@H](COCS)C1
product: CC(COCS)OCC=O
barrier: 88.0 ± 0.7 kcal/mol
reaction energy: 9.1 ± 0.7 kcal/mol

reactant: O[C@H]1CO[C@@H](COCS)C1
product: COC(CC=O)COCS
barrier: 101.7 ± 0.7 kcal/mol
reaction energy: 9.7 ± 0.7 kcal/mol

reactant: O[C@H]1CO[C@@H](COCS)C1
product: O[C@H]1CCO[C@H]1COCS
barrier: 105.9 ± 0.7 kcal/mol
reaction energy: 0.5 ± 0.7 kcal/mol

reactant: NCSC1SCCCC1=S
product: NC=S.SC1=CSCCC1
barrier: 32.4 ± 0.7 kcal/mol
reaction energy: 5.6 ± 0.7 kcal/mol

reactant: NCSC1SCCCC1=S
product: C=N.S=C1CCCSC1S
barrier: 49.4 ± 0.7 kcal/mol
reaction energy: 24.1 ± 0.7 kcal/mol

reactant: NCSC1SCCCC1=S
product: NCSC1=C(S)CCCS1
barrier: 60.5 ± 0.7 kcal/mol
reaction energy: -2.1 ± 0.7 kcal/mol

reactant: NCSC1SCCCC1=S
product: NCSCCCC(=S)C=S
barrier: 71.0 ± 0.7 kcal/mol
reaction energy: 18.6 ± 0.7 kcal/mol